Calculated reaction energies (electronic energies, gas phase; reactants and products apart; closed-shell steps only; ±0.7 kcal/mol)

reaction, reaction energy (kcal/mol)
COC(=O)/C=C/F.O=CO -> COC(=O)CC(F)OC=O | -16.9
COC(=O)/C=C/F.O=CO -> CO/C(O)=C/C(F)C(=O)O | 0.3
COC(=O)/C=C/F.O=CO -> CO/C(O)=C\C(F)C(=O)O | 1.7
C=C([SiH3])C#N.SC=C=CCl -> N#CC1([SiH3])CC([CH-]Cl)=C[SH+]1 | -2.6
C=C([SiH3])C#N.SC=C=CCl -> N#C[C@@]1([SiH3])C/C(=C\Cl)[C@H]1S | -34.8
C=C([SiH3])C#N.SC=C=CCl -> N#CC1([SiH3])C[SH+]C=C1[CH-]Cl | -4.4
C=C([SiH3])C#N.SC=C=CCl -> CC([SiH3])(C#N)/C(C=S)=C\Cl | -36.0
C=C([SiH3])C#N.SC=C=CCl -> N#CC(=[SiH2])CC(S)/C=C\Cl | -23.3
C=C([SiH3])C#N.SC=C=CCl -> C=C([SiH3])C(=N)C(Cl)C#CS | -7.4
C=C([SiH3])C#N.SC=C=CCl -> [SiH3]C1=C=N/C(=C/S)C(Cl)C1 | -7.5
C=C([SiH3])C#N.SC=C=CCl -> N=C=C([SiH3])CSC=C=CCl | -3.3
FC(Cl)C/C(=C/Br)PS -> F[C@@H](Cl)C[C@H]1[C@H](Br)P1S | -3.3
FC(Cl)C/C(=C/Br)PS -> F[C@@H](Cl)C[C@@H]1[C@@H](Br)P1S | -2.6
FC(Cl)C/C(=C/Br)PS -> F[C@@H](Cl)C[C@@]1(CBr)PS1 | -7.2
FC(Cl)C/C(=C/Br)PS -> Cl.F/C=C/C(=C/Br)PS | 18.7
FC(Cl)C/C(=C/Br)PS -> FC(Cl)C/C=C/Br.P=S | 22.4
FC(Cl)C/C(=C/Br)PS -> Cl.F/C=C\C(=C\Br)PS | 18.8
FC(Cl)C/C(=C/Br)PS -> F[C@@H](Cl)C[C@]1(CBr)PS1 | -8.1
FC(Cl)C/C(=C/Br)PS -> F.SPC(=C\Br)/C=C/Cl | 12.8
FC(Cl)C/C(=C/Br)PS -> FC(CCl)/C(=C/Br)PS | 1.9
C=CN(C)C.COC(=O)/C=C/Cl -> CN(C)CCCOC(=O)/C=C/Cl | -20.8
C=CN(C)C.COC(=O)/C=C/Cl -> C=CN(C)CC(O)(/C=C/Cl)OC | 2.0
COC(=O)/C=C/OC(F)(F)F.[SiH4] -> COC(/C=C/OC(F)(F)F)O[SiH3] | -19.4
COC(=O)/C=C/OC(F)(F)F.[SiH4] -> CO/C(O)=C/C([SiH3])OC(F)(F)F | -0.1
COC(=O)/C=C/OC(F)(F)F.[SiH4] -> CO/C(=C\COC(F)(F)F)O[SiH3] | -24.5
COC(=O)/C=C/OC(F)(F)F.[SiH4] -> CO.O=C([SiH3])/C=C/OC(F)(F)F | 15.6
COC(=O)/C=C/OC(F)(F)F.[SiH4] -> CO/C(O)=C\C([SiH3])OC(F)(F)F | 0.2
N#C/N=C(/N)C1=C=CCOC1 -> NC1=C2COCC=C2N=C=N1 | -3.6